Calculated reaction energies (gas phase, no zero-point energy; products apart; closed-shell steps only)

Start: OCCO
- CC=O.O: ΔE -0.5 ± 0.2 kcal/mol  (loss of water)
- C=CO.O: ΔE 8.8 ± 0.2 kcal/mol  (loss of water)
- C1CO1.O: ΔE 25.9 ± 0.2 kcal/mol  (loss of water)
- O=CCO.[H][H]: ΔE 24.5 ± 0.2 kcal/mol  (loss of hydrogen)

Start: CC(=O)CCC(N)O
- C[C@]1(O)CC[C@H](N)O1: ΔE -4.7 ± 0.6 kcal/mol
- C[C@]1(O)CC[C@H](O)N1: ΔE -1.7 ± 0.6 kcal/mol
- CC(=O)CCC=O.N: ΔE 9.8 ± 0.6 kcal/mol  (loss of ammonia)
- C[C@]1(O)CC[C@@H](N)O1: ΔE -5.7 ± 0.6 kcal/mol
- CC(=O)CCC=N.O: ΔE 12.2 ± 0.6 kcal/mol  (loss of water)
- C=C(O)CCC(N)O: ΔE 12.6 ± 0.6 kcal/mol  ([1,3] hydrogen shift)
- C/C(O)=C\CC(N)O: ΔE 11.4 ± 0.6 kcal/mol  ([1,3] hydrogen shift)
- CC(=O)C[CH-]C([NH3+])O: ΔE 64.4 ± 0.6 kcal/mol  ([1,3] hydrogen shift)
- C/C(O)=C/CC(N)O: ΔE 6.6 ± 0.6 kcal/mol  ([1,3] hydrogen shift)
- C.NC1CCC(=O)O1: ΔE -6.2 ± 0.6 kcal/mol  (loss of methane)
- CCC(C)=O.NC=O: ΔE 0.7 ± 0.6 kcal/mol
- CCC(N)OC(C)=O: ΔE -12.1 ± 0.6 kcal/mol

Start: OC(Br)CC1CC1
- Br.O=CCC1CC1: ΔE 14.3 ± 0.5 kcal/mol  (loss of hydrogen bromide)
- Br.O/C=C/C1CC1: ΔE 22.1 ± 0.5 kcal/mol  (loss of hydrogen bromide)
- OC(CBr)C1CC1: ΔE 1.3 ± 0.5 kcal/mol
- Br/C=C/C1CC1.O: ΔE 17.1 ± 0.5 kcal/mol  (loss of water)

Start: OCCc1ccco1
- C=C1CC=CO1.C=O: ΔE 37.3 ± 0.3 kcal/mol  (loss of formaldehyde)
- C=Cc1ccco1.O: ΔE 10.0 ± 0.3 kcal/mol  (loss of water)
- C1=CC2(CCO2)OC1: ΔE 22.3 ± 0.3 kcal/mol
- C=C1C=CCO1.C=O: ΔE 34.9 ± 0.3 kcal/mol  (loss of formaldehyde)
- C1=C[C@H]2OCC[C@@H]2O1: ΔE 31.8 ± 0.3 kcal/mol
- O[C@H]1C[C@@]12C=CCO2: ΔE 31.9 ± 0.3 kcal/mol
- O[C@H]1C[C@]12C=CCO2: ΔE 31.7 ± 0.3 kcal/mol
- O/C=C\C=C=CCO: ΔE 38.2 ± 0.3 kcal/mol
- OC/C=C1\C=CCO1: ΔE 15.9 ± 0.3 kcal/mol  ([1,5] hydrogen shift)
- C=O.Cc1ccco1: ΔE 19.0 ± 0.3 kcal/mol  (loss of formaldehyde)
- C1=C2CCOC(C1)O2: ΔE 38.1 ± 0.3 kcal/mol

Start: CC(O)Cc1ccccc1
- C=C1C=CC=CC1.CC=O: ΔE 47.2 ± 0.4 kcal/mol  (loss of acetaldehyde)
- C/C=C/c1ccccc1.O: ΔE 12.5 ± 0.4 kcal/mol  (loss of water)
- C=C1C=CC=CC1.C=CO: ΔE 56.5 ± 0.4 kcal/mol
- C[C@H]1CC2=CC=CC[C@@H]2O1: ΔE 26.0 ± 0.4 kcal/mol
- CC=O.Cc1ccccc1: ΔE 15.2 ± 0.4 kcal/mol  (loss of acetaldehyde)
- C[C@H]1C[C@@H]2C=CC=C[C@H]2O1: ΔE 31.8 ± 0.4 kcal/mol
- C.O=CCc1ccccc1: ΔE 13.7 ± 0.4 kcal/mol  (loss of methane)

Start: CC(C)(C)CC(O)c1ccncc1
- CC1(C)C[C@H](O)C2=C[C@H](C1)N=CC2: ΔE 47.8 ± 0.9 kcal/mol

Start: CC(=O)CC(C)O
- C=C(C)O.CC=O: ΔE 27.1 ± 0.3 kcal/mol  (loss of acetaldehyde)
- C[C@H]1C[C@@](C)(O)O1: ΔE 13.9 ± 0.3 kcal/mol
- C[C@H]1C[C@](C)(O)O1: ΔE 14.5 ± 0.3 kcal/mol
- C/C(O)=C/C(C)O: ΔE 9.8 ± 0.3 kcal/mol
- C=C(C)O.C=CO: ΔE 36.3 ± 0.3 kcal/mol
- C/C=C/C(C)=O.O: ΔE 13.9 ± 0.3 kcal/mol  (loss of water)
- C=C(O)CC(C)O: ΔE 12.1 ± 0.3 kcal/mol  ([1,3] hydrogen shift)
- C/C(O)=C\C(C)O: ΔE 13.6 ± 0.3 kcal/mol  ([1,3] hydrogen shift)
- C=CCC(C)=O.O: ΔE 18.7 ± 0.3 kcal/mol  (loss of water)
- CC(C)=O.CC=O: ΔE 16.1 ± 0.3 kcal/mol  (loss of acetaldehyde)
- C.CC(=O)CC=O: ΔE 16.2 ± 0.3 kcal/mol  (loss of methane)

Start: C=CCCC(O)CCO
- C[C@H]1CC[C@H](CCO)O1: ΔE -11.7 ± 0.4 kcal/mol
- C=CC/C=C/CCO.O: ΔE 15.3 ± 0.4 kcal/mol  (loss of water)
- C=CCCC=O.CCO: ΔE 15.1 ± 0.4 kcal/mol  (loss of ethanol)
- C=CCCC(=C)O.CO: ΔE 22.5 ± 0.4 kcal/mol  (loss of methanol)
- C=CCC.O=CCCO: ΔE 13.5 ± 0.4 kcal/mol
- C=CCCC(C)O.C=O: ΔE 19.2 ± 0.4 kcal/mol  (loss of formaldehyde)